Computed reactions and their energies (electronic energies, gas phase; products apart; machine-learned potential, ±0.4 kcal/mol)

# C#CC(=C)N1CC1

| product | reaction energy (kcal/mol) |
|---|---|
| C#CC1=NCCC1 | -35.9 |
| C#C/C(C)=N/C=C | -18.0 |
| C1=NC1.C=C=C=C | 37.6 |

# CO[C@H]1C[C@@H]1O[C@@H](C)O

| product | reaction energy (kcal/mol) |
|---|---|
| CC=O.CO[C@H]1C[C@@H]1O | 12.8 |
| C=CO[C@H]1C[C@@H]1OC.O | 18.8 |
| CC(O)OC1=CC1.CO | 37.9 |
| C.CO[C@H]1C[C@@H]1OC=O | -1.4 |